Lowest calculated barriers found (gas phase, no zero-point energy; reactants and products apart; closed-shell steps only; from a machine-learned potential, ±0.7 kcal/mol)

C=NCOC(C)(C)O
  C=N.C=O.CC(C)=O   barrier 33.0 kcal/mol, ΔE +28.4 kcal/mol
  C=NCO.CC(C)=O   barrier 44.5 kcal/mol, ΔE +10.5 kcal/mol  (loss of acetone)
  C=C(C)O.C=NCO   barrier 64.5 kcal/mol, ΔE +21.5 kcal/mol
  C=NCOC(=C)C.O   barrier 72.5 kcal/mol, ΔE +17.9 kcal/mol  (loss of water)
  C.C=NCOC(C)=O   barrier 81.1 kcal/mol, ΔE -4.0 kcal/mol  (loss of methane)
  CC1(O)CCNCO1   barrier 96.9 kcal/mol, ΔE -16.3 kcal/mol

C=C1C(CC)CCCN1C
  C=CCC(CC)/C(C)=N/C   barrier 76.9 kcal/mol, ΔE +14.0 kcal/mol

C/C=C1\[C]NN1C.N=CCN=C=O
  C/C=C1/N(C)N[C@]12N[C@@H]2CN=C=O   barrier 19.2 kcal/mol, ΔE -41.4 kcal/mol  ([2+1] cycloaddition)

O=C(F)CC=S.ONCBr
  ON(CBr)C(O)(F)CC=S   barrier 37.5 kcal/mol, ΔE -6.3 kcal/mol  (addition)
  OC(F)(CC=S)ONCBr   barrier 43.3 kcal/mol, ΔE -10.3 kcal/mol  (addition)
  CC=S.O=C(F)N(O)CBr   barrier 56.3 kcal/mol, ΔE -3.0 kcal/mol
  Br.C=NO.CC(=O)F.[C-]#[S+]   barrier 89.2 kcal/mol, ΔE +43.1 kcal/mol